Isomers, calculated energies in kJ/mol (gas phase, electronic energies; best shapes found; ±2 kJ/mol)

C[C@H]1C[C@@H](N)O[C@H]1N < C[C@H]1C[C@H](N)O[C@H]1N < C[C@H]1CCNO[C@H]1N < C/C(=C/N)CCNO < CC1CC[NH+]([O-])C1N < C/C(=C/N)CC[NH2+][O-]
0, 9, 157, 204, 218, 254

---

O=C1OC(Cl)C=C1S < O=C1OC(Cl)CC1=S < O=CC(=S)CC(=O)Cl
0, 29, 62

---

OC1COC=N1 < N=COCC=O < C1N[C@H]2O[C@H]2O1 < C1OCN2OC12
0, 40, 109, 225

---

C/C=N/C(=N/C)C(C)C < C=CN/C(=N/C)C(C)C < CC(C)C1=NC(C)N1C
0, 4, 29

---

C[C@]1(N)COCC[C@@H]1NN < CC[C@H](NN)[C@@](C)(N)C=O < CCOCC(C)(N)/C=N/N < CC(N)COCC/C=N\N < CC(=N)COCCCNN
0, 6, 28, 43, 72

---

CS[C@@]1(N)COCO[Si@]1(C)Cl < CS[Si@]1(C)OCOC[C@@]1(N)Cl < C[NH2+][C@@]1(Cl)COCO[Si@@]1(C)[S-]
0, 51, 100